Easiest reactions found, calculated (gas phase, no zero-point energy; reactants and products apart; machine-learned potential)

reaction, barrier, reaction energy (kcal/mol)
CN1C(=O)[C@@H]2O[C@@H]21>>C/N=C/C=O.[C-]#[O+]  23.6 ± 0.5  -21.1 ± 0.5
CN1C(=O)[C@@H]2O[C@@H]21>>C[n+]1cocc1[O-]  33.8 ± 0.5  -21.6 ± 0.5
CN1C(=O)[C@@H]2O[C@@H]21>>C/N=C\OC=C=O  43.1 ± 0.5  1.7 ± 0.5
C#C[C@@H]1C[C@H]1C.O=C(Cl)C(F)=S>>C[C@@H]1C[C@H]1C1=CSC(F)=C(Cl)O1  19.7 ± 0.8  -26.7 ± 0.8
C#C[C@@H]1C[C@H]1C.O=C(Cl)C(F)=S>>C[C@@H]1C[C@H]1C1=COC(Cl)=C(F)S1  25.4 ± 0.9  -24.8 ± 0.8
C#C[C@@H]1C[C@H]1C.O=C(Cl)C(F)=S>>C[C@H]1C=C=CS[C@](F)(C(=O)Cl)C1  34.0 ± 2.2  -36.5 ± 0.8
C#C[C@@H]1C[C@H]1C.O=C(Cl)C(F)=S>>C[C@H]1C=C=CO[C@@](Cl)(C(F)=S)C1  49.1 ± 0.8  -13.1 ± 0.8